Computed reactant, transition state and product (electronic energies, gas phase; from a machine-learned potential, ±0.6 kcal/mol)

COCC(C)(C)/C=C/S → COCC(C)(C)CC=S ([1,3] hydrogen shift)

Reactant (Å):
C -2.439 -1.845 -0.233
O -1.404 -0.934 -0.513
C -0.953 -0.288 0.652
C 0.206 0.645 0.314
C 0.633 1.337 1.613
C -0.257 1.688 -0.696
C 1.359 -0.187 -0.188
C 1.973 -0.047 -1.362
S 3.320 -0.999 -1.962
H -2.732 -2.302 -1.175
H -3.306 -1.340 0.206
H -2.104 -2.626 0.457
H -0.627 -1.032 1.394
H -1.771 0.293 1.103
H 0.970 0.610 2.354
H -0.197 1.902 2.039
H 1.454 2.026 1.418
H -1.087 2.260 -0.277
H 0.547 2.387 -0.929
H -0.599 1.218 -1.616
H 1.698 -0.963 0.494
H 1.662 0.704 -2.077
H 3.422 -1.810 -0.905

Transition state (Å), 58.5 kcal/mol above it:
C -2.142 -2.057 -0.381
O -1.187 -1.043 -0.585
C -0.821 -0.425 0.625
C 0.232 0.648 0.358
C 0.553 1.324 1.690
C -0.332 1.676 -0.620
C 1.473 -0.027 -0.197
C 2.030 0.195 -1.465
S 2.873 -1.156 -2.041
H -2.371 -2.488 -1.351
H -3.060 -1.653 0.060
H -1.753 -2.839 0.280
H -0.420 -1.171 1.324
H -1.702 0.037 1.093
H 0.947 0.604 2.410
H -0.338 1.781 2.121
H 1.301 2.104 1.549
H -1.249 2.106 -0.215
H 0.377 2.488 -0.779
H -0.570 1.218 -1.578
H 2.203 -0.326 0.555
H 1.856 1.070 -2.082
H 1.867 -1.374 -0.664

Product (Å), at -1.6 kcal/mol:
C -1.814 -1.727 -1.321
O -1.099 -0.547 -1.033
C -0.852 -0.403 0.346
C 0.239 0.639 0.556
C 0.314 0.958 2.046
C -0.085 1.909 -0.225
C 1.600 0.051 0.127
C 1.624 -0.577 -1.230
S 2.056 -2.109 -1.523
H -1.992 -1.745 -2.393
H -2.773 -1.744 -0.795
H -1.236 -2.612 -1.036
H -0.530 -1.362 0.773
H -1.772 -0.098 0.862
H 0.481 0.055 2.635
H -0.613 1.422 2.387
H 1.132 1.649 2.250
H -1.056 2.302 0.080
H 0.668 2.673 -0.027
H -0.126 1.725 -1.295
H 2.332 0.866 0.134
H 1.350 0.066 -2.063
H 1.923 -0.695 0.855

Changing bonds at start, saddle and product (Å; atoms numbered as listed): S9–H23 1.34, 1.72, 2.77; C7–H23 2.72, 1.48, 1.09